Calculated relative energies of isomers, kcal/mol (gas phase, no zero-point energy; best shapes found; machine-learned potential, ±0.6 kcal/mol)

| isomer | energy |
|---|---|
| CC[C@@H](O)[C@@]1(C)CC[C@@H](C)O1 | 0.0 |
| C/C=C/C[C@@](C)(O)[C@H](O)CC | 12.2 |
| CC/C(O)=C(/C)CCC(C)O | 12.2 |
| C=CCC[C@@](C)(O)[C@H](O)CC | 14.4 |

| isomer | energy |
|---|---|
| O=C1NCCC(Cl)N1 | 0.0 |
| O=C1NCC(Cl)CN1 | 4.7 |
| OC1=NCC(Cl)CN1 | 17.3 |
| NCC(Cl)CN=C=O | 23.7 |
| C=NC(=O)NCCCl | 24.9 |
| O[C@@]12NC[C@@H](Cl)[C@@H]1N2 | 51.3 |
| O=C1NC[C-](Cl)C[NH2+]1 | 79.4 |